Calculated relative energies of isomers, kcal/mol (gas phase, electronic energies; best shapes found; ±0.6 kcal/mol)

| isomer | energy |
|---|---|
| O=CNC/C=C/CF | 0.0 |
| O=CN[C@H]1C[C@@H]1CF | 5.5 |
| C=CC(CF)OC=N | 15.9 |